Calculated reactions (gas phase, electronic energies; relative to separate molecules; closed-shell steps only)

{
  "reactant": "CBCC(O)(CC)CCl",
  "reactions_kcal_mol": [
    {
      "product": "CB/C=C(\\CC)CCl.O",
      "barrier": 58,
      "error": 1,
      "type": "loss of water"
    },
    {
      "product": "CBCCC(O)(Cl)CC",
      "barrier": 63,
      "error": 1
    },
    {
      "product": "CBC/C(=C\\C)CCl.O",
      "barrier": 73,
      "error": 1,
      "type": "loss of water"
    },
    {
      "product": "CBCC(=O)CCl.CC",
      "barrier": 90,
      "error": 1,
      "type": "loss of ethane"
    }
  ]
}

{
  "reactant": "O=NC1(COF)CNC1=O",
  "reactions_kcal_mol": [
    {
      "product": "F.O=CC1(N=O)CNC1=O",
      "barrier": 39,
      "error": 1,
      "type": "loss of hydrogen fluoride"
    },
    {
      "product": "O=C=NC/C(COF)=N\\O",
      "barrier": 39,
      "error": 1
    },
    {
      "product": "C=C(COF)N=O.N=C=O",
      "barrier": 44,
      "error": 1,
      "type": "retro-[2+2] cycloaddition"
    },
    {
      "product": "C=NC(=O)/C(COF)=N\\O",
      "barrier": 47,
      "error": 1
    },
    {
      "product": "O=NC1(OCF)CNC1=O",
      "barrier": 53,
      "error": 1
    }
  ]
}

{
  "reactant": "OC12COC1=NO2",
  "reactions_kcal_mol": [
    {
      "product": "N#COCC(=O)O",
      "barrier": 15,
      "error": 2
    },
    {
      "product": "C=C(O)ON=C=O",
      "barrier": 18,
      "error": 1
    },
    {
      "product": "O=NC1=C(O)CO1",
      "barrier": 24,
      "error": 1,
      "type": "ring opening"
    }
  ]
}

{
  "reactant": "C=C(CC)N(C)C(C)CC",
  "reactions_kcal_mol": [
    {
      "product": "C/C=C/C.CC/C(C)=N\\C",
      "barrier": 55,
      "error": 1
    },
    {
      "product": "C=C(CCC)NC(C)CC",
      "barrier": 113,
      "error": 2
    }
  ]
}

{
  "reactant": "C=C=C(S)C=C.CSN=C=O",
  "reactions_kcal_mol": [
    {
      "product": "C=C=C(S)C1CC([O-])=N[S+]1C",
      "barrier": 16,
      "error": 1,
      "type": "[3+2] cycloaddition"
    },
    {
      "product": "C=CC(=S)C(=C)C(=O)NSC",
      "barrier": 21,
      "error": 1,
      "type": "addition"
    },
    {
      "product": "C=C1C(=O)N(SC)CC=C1S",
      "barrier": 24,
      "error": 1,
      "type": "[4+2] cycloaddition"
    },
    {
      "product": "C=C=C(C=C)SC(=O)NSC",
      "barrier": 30,
      "error": 1,
      "type": "addition"
    },
    {
      "product": "C=C=C(S)C(C)S(=C)#[N+][C-]=O",
      "barrier": 43,
      "error": 1,
      "type": "addition"
    },
    {
      "product": "C#CC(S)(C=C)C(=O)NSC",
      "barrier": 45,
      "error": 1,
      "type": "addition"
    }
  ]
}

{
  "reactant": "CCNC(O)NC",
  "reactions_kcal_mol": [
    {
      "product": "CC/N=C\\NC.O",
      "barrier": 39,
      "error": 1,
      "type": "loss of water"
    },
    {
      "product": "CCN.CNC=O",
      "barrier": 39,
      "error": 1
    },
    {
      "product": "CCNC=O.CN",
      "barrier": 39,
      "error": 1,
      "type": "loss of methylamine"
    },
    {
      "product": "CC/N=C/NC.O",
      "barrier": 41,
      "error": 1,
      "type": "loss of water"
    },
    {
      "product": "CCN/C=N/C.O",
      "barrier": 41,
      "error": 1,
      "type": "loss of water"
    },
    {
      "product": "CCN/C=N\\C.O",
      "barrier": 44,
      "error": 1,
      "type": "loss of water"
    },
    {
      "product": "C/N=C/O.CCN",
      "barrier": 52,
      "error": 1
    }
  ]
}

{
  "reactant": "CNC#CCF.N#CC1(F)CS1",
  "reactions_kcal_mol": [
    {
      "product": "CN=C=C(CF)C(=N)C1(F)CS1",
      "barrier": 20,
      "error": 1,
      "type": "addition"
    },
    {
      "product": "CNC(=C=CF)C(=N)C1(F)CS1",
      "barrier": 36,
      "error": 1,
      "type": "addition"
    },
    {
      "product": "CNC1=C(CF)CC(F)(C#N)S1",
      "barrier": 41,
      "error": 1
    },
    {
      "product": "CN=C=C(CF)N[C]C1(F)CS1",
      "barrier": 57,
      "error": 1,
      "type": "addition"
    }
  ]
}

{
  "reactant": "C=C1C=NCC(F)O1",
  "reactions_kcal_mol": [
    {
      "product": "C=C1C=NC=CO1.F",
      "barrier": 58,
      "error": 1,
      "type": "loss of hydrogen fluoride"
    },
    {
      "product": "CC1=CN=CC(F)O1",
      "barrier": 64,
      "error": 1,
      "type": "[1,5] hydrogen shift"
    },
    {
      "product": "C=C1[CH-][NH+]=CC(F)O1",
      "barrier": 70,
      "error": 1,
      "type": "[1,2] hydrogen shift"
    },
    {
      "product": "C=C(F)/C=N\\CC=O",
      "barrier": 77,
      "error": 1
    },
    {
      "product": "C=C(O)/C=N\\C=C\\F",
      "barrier": 80,
      "error": 1
    },
    {
      "product": "C#C/C=N\\CC(O)F",
      "barrier": 86,
      "error": 1
    },
    {
      "product": "C=C/C=N\\CC(=O)F",
      "barrier": 98,
      "error": 1
    }
  ]
}